Isomers, calculated energies in kcal/mol (gas phase, electronic energies; best shapes found)

| isomer | energy |
|---|---|
| CC[C@@H](C=O)[C@@H](C)Br | 0.0 |
| CCCC(Br)CC=O | 0.5 ± 0.6 |
| C=C(Br)C(CC)CO | 12.4 ± 0.6 |
| CC[C@@H]1[C@H](Br)C[C@@H]1O | 13.2 ± 0.6 |

| isomer | energy |
|---|---|
| CC(C)(C)C1OCCO1 | 0.0 |
| CC(C)(C)COCC=O | 7.6 ± 0.4 |
| CC(C)(C)[C]OCCO | 53.6 ± 0.4 |

| isomer | energy |
|---|---|
| CS/C=C/C(=O)OCCCl | 0.0 |
| CSC=C=C(O)OCCCl | 41.9 ± 0.7 |
| CSC1C=C(OCCCl)O1 | 42.6 ± 0.7 |

| isomer | energy |
|---|---|
| C=CC(=O)OCc1ccncc1 | 0.0 |
| C=CC(=O)OC1C=NC=CC1=C | 30.4 ± 0.8 |
| O=C1OCC2=C[C@@H]3N=C[C@H]2C[C@H]13 | 37.6 ± 0.8 |
| C=C=C(O)OCc1ccncc1 | 44.0 ± 0.8 |
| C=C=C1OC[C@@H]2C=CN=C[C@H]2O1 | 70.5 ± 0.8 |

| isomer | energy |
|---|---|
| C=C1CC=C(CC=O)C1(O)F | 0.0 |
| C=C1C[C@@H]2OCC=C2[C@]1(O)F | 12.6 ± 0.8 |
| C[C@@]12CC=C(CC=O)[C@]1(F)O2 | 15.3 ± 0.8 |
| C=C1C=C[C@@]2(C[C@H]2O)[C@]1(O)F | 15.6 ± 0.8 |

| isomer | energy |
|---|---|
| N[C@@H]1S[C@H]2C[C@@H]1C/C2=C\F | 0.0 |
| N=CSC1CCC/C1=C\F | 9.3 ± 0.7 |
| N/C=C1\C/C(=C\F)C(S)C1 | 12.2 ± 0.7 |
| N=C[C@H]1C/C(=C\F)[C@@H](S)C1 | 12.8 ± 0.7 |